Calculated reaction energies (gas phase, electronic energies; reactants and products apart; closed-shell steps only; ±0.6 kcal/mol)

C=N/C(CCl)=C(\N)O

| product | reaction energy (kcal/mol) | kind |
|---|---|---|
| C=NC(=C)C(N)=O.Cl | -1.9 | loss of hydrogen chloride |
| C/N=C(/CCl)C(=N)O | -2.9 | [1,5] hydrogen shift |
| C=N/C(CCl)=C(\[NH3+])[O-] | 12.7 | [1,3] hydrogen shift |
| NC1(O)CN=C1CCl | 12.3 | ring closure (ring of 4) |
| C=NC(CCl)C(N)=O | -17.8 | [1,3] hydrogen shift |

* * *

C=C(Cl)C(C)(O)OC

| product | reaction energy (kcal/mol) | kind |
|---|---|---|
| C=C(Cl)C(C)=O.CO | 10.8 | loss of methanol |
| C/C(O)=C(\C)Cl.C=O | 9.9 | loss of formaldehyde |
| C=C(OC)C(C)=O.Cl | 6.0 | loss of hydrogen chloride |
| CO[C@]1(C)O[C@@]1(C)Cl | 7.5 |  |
| C=C(O)C(=C)Cl.CO | 20.7 | loss of methanol |
| C=CCl.COC(C)=O | -1.3 |  |

* * *

C[C@]1(Cl)CNO[C@]1(C)N

| product | reaction energy (kcal/mol) | kind |
|---|---|---|
| CC(=N)C(C)(Cl)CNO | 9.1 |  |
| C=C1CNOC1(C)N.Cl | 19.3 | loss of hydrogen chloride |
| C=C(N)C(C)(Cl)CNO | 12.0 |  |
| C=C1ONCC1(C)Cl.N | 18.7 | loss of ammonia |

* * *

CCC1(OC#N)CN1

| product | reaction energy (kcal/mol) | kind |
|---|---|---|
| CCC(=O)CNC#N | -33.1 |  |
| CCC1=CN1.N=C=O | 32.0 | loss of isocyanic acid |
| CC/C(=N/C)OC#N | -13.3 |  |
| N=C1CCC2(CN2)O1 | -19.9 |  |

* * *

C=CC/N=N/N.CC1CC23C=P12O3

| product | reaction energy (kcal/mol) | kind |
|---|---|---|
| CC(C/N=N/N)CC1CC23C=P12O3 | -25.6 | addition |

* * *

NN[C]C1=CC1.O=NCC1CS1

| product | reaction energy (kcal/mol) | kind |
|---|---|---|
| NN[C]C1(O/N=C/C2CS2)CC1 | -60.4 | addition |

* * *

CCC1CCSN(C)N1

| product | reaction energy (kcal/mol) | kind |
|---|---|---|
| CC/C=N\N(C)SCC | 12.3 |  |

* * *

CN(C#CC(=S)[SiH2]S)CS

| product | reaction energy (kcal/mol) | kind |
|---|---|---|
| CN1[C]C(C(=S)[SiH2]S)SC1 | -1.9 |  |
| CN(C=C=C1S[SiH]1S)CS | -15.3 |  |
| C=S.CNC#CC(=S)[SiH2]S | 24.7 |  |